[R]C(C)Br with hydroxyborane: calculated barriers for 5 substituents R (gas phase, electronic energies; relative to separate molecules; lowest routes found; machine-learned potential, ±0.6 kcal/mol)

R = carboxy: BO.CC(Br)C(=O)O → O=C(O)C(Br)CBO.[H][H]

barrier, kcal/mol
BO.CC(Br)C(=O)O → O=C(O)C(Br)CBO.[H][H]: 43.9
BO.CC(Br)CCO → OBCC(Br)CCO.[H][H]: 45.5
BO.CC(Br)C(F)(F)F → OBCC(Br)C(F)(F)F.[H][H]: 44.9
BO.CCBr → OBCCBr.[H][H]: 43.5
BO.CC(Br)CN → NCC(Br)CBO.[H][H]: 43.3